[2+2] cycloaddition, calculated (gas phase, electronic energies; relative to separate molecules; ±0.8 kcal/mol)

barrier, reaction energy in kcal/mol
CC1=C(F)CN1.CON=C=CO → CO/N=C1/[C@H](O)[C@@]2(C)NC[C@@]12F: 6.7, -46.3
C=C1OOC1=C=CC.O=C1OC(=S)S1 → C=C1OO[C@]12S[C@]1(OC(=O)S1)/C2=C/C: 18.3, -37.9
C=C(C)C=C=N.NC=C=C1CC1 → C[C@]1(C=C=N)CC(=C2CC2)[C@H]1N: 20.8, -28.8
C=C(P)CO.N=C=C(Cl)CO → N=C1C[C@](P)(CO)[C@]1(Cl)CO: 24.8, -34.8